Isomers by computed energy, kJ/mol (gas phase, electronic energies; best shapes found; from a machine-learned potential, ±1.5 kJ/mol)

CC(=O)C1=CC=C(C)C1  0
C=C(C)CC#CC(C)=O  166
C=C(O)C#CCC(=C)C  209
C=C(C)C=C=C=C(C)O  210